Lowest calculated barriers found (gas phase, no zero-point energy; reactants and products apart; closed-shell steps only; machine-learned potential)

reactant: C/C(Br)=C/CN.C=CC(N)C=O
product: C[C@@](Br)(/C=C/N)CC[C@H](N)C=O
barrier: 142 ± 4 kJ/mol
reaction energy: -133 ± 4 kJ/mol

reactant: C/C(Br)=C/CN.C=CC(N)C=O
product: C/C(Br)=C/CN[C@@H](C)[C@@H](N)C=O
barrier: 247 ± 4 kJ/mol
reaction energy: -95 ± 4 kJ/mol

* * *

reactant: C=C=C1SC(C)ON1C
product: C=C/C(=N/C)SC(C)=O
barrier: 180 ± 3 kJ/mol
reaction energy: -250 ± 3 kJ/mol

reactant: C=C=C1SC(C)ON1C
product: C=C/C(=N\C)SC(C)=O
barrier: 196 ± 3 kJ/mol
reaction energy: -231 ± 3 kJ/mol

reactant: C=C=C1SC(C)ON1C
product: C=NOC(C)SC#CC
barrier: 217 ± 3 kJ/mol
reaction energy: 11 ± 3 kJ/mol

reactant: C=C=C1SC(C)ON1C
product: C=CON(C)C(=S)C=C
barrier: 235 ± 3 kJ/mol
reaction energy: -37 ± 3 kJ/mol

reactant: C=C=C1SC(C)ON1C
product: C=C=C(S)N(C)OC=C
barrier: 259 ± 3 kJ/mol
reaction energy: 84 ± 3 kJ/mol

* * *

reactant: C[C@@H]1C[C@]2(Br)ON[C@@]1(N)S2
product: CC(CC(=S)Br)C(=[NH2+])N[O-]
barrier: 82 ± 3 kJ/mol
reaction energy: 35 ± 3 kJ/mol

reactant: C[C@@H]1C[C@]2(Br)ON[C@@]1(N)S2
product: CC1=C(N)NOC(S)(Br)C1
barrier: 135 ± 3 kJ/mol
reaction energy: 31 ± 3 kJ/mol

reactant: C[C@@H]1C[C@]2(Br)ON[C@@]1(N)S2
product: C[C@@H]1C[C@](S)(Br)ONC1=N
barrier: 179 ± 3 kJ/mol
reaction energy: 7 ± 3 kJ/mol

reactant: C[C@@H]1C[C@]2(Br)ON[C@@]1(N)S2
product: CC(CC(=O)SBr)C(=N)N
barrier: 192 ± 9 kJ/mol
reaction energy: -187 ± 3 kJ/mol

reactant: C[C@@H]1C[C@]2(Br)ON[C@@]1(N)S2
product: C[C@@H]1C=C(Br)ON[C@@]1(N)S
barrier: 219 ± 3 kJ/mol
reaction energy: 44 ± 3 kJ/mol

reactant: C[C@@H]1C[C@]2(Br)ON[C@@]1(N)S2
product: CCCC1(Br)ON=C(N)S1
barrier: 367 ± 9 kJ/mol
reaction energy: -40 ± 3 kJ/mol

reactant: C[C@@H]1C[C@]2(Br)ON[C@@]1(N)S2
product: CCCC1(Br)ONC(=N)S1
barrier: 412 ± 3 kJ/mol
reaction energy: 4 ± 3 kJ/mol

* * *

reactant: NC(=S)CCS
product: N=C(S)CCS
barrier: 171 ± 2 kJ/mol
reaction energy: 50 ± 2 kJ/mol

reactant: NC(=S)CCS
product: NC1(S)CCS1
barrier: 179 ± 2 kJ/mol
reaction energy: 60 ± 2 kJ/mol

reactant: NC(=S)CCS
product: C=C(N)S.C=S
barrier: 200 ± 2 kJ/mol
reaction energy: 183 ± 2 kJ/mol

reactant: NC(=S)CCS
product: [NH3+]C1([S-])CCS1
barrier: 201 ± 2 kJ/mol
reaction energy: 158 ± 2 kJ/mol

reactant: NC(=S)CCS
product: N/C(S)=C/CS
barrier: 223 ± 2 kJ/mol
reaction energy: 67 ± 2 kJ/mol

reactant: NC(=S)CCS
product: N/C(S)=C\CS
barrier: 230 ± 2 kJ/mol
reaction energy: 67 ± 2 kJ/mol

reactant: NC(=S)CCS
product: C=S.CC(N)=S
barrier: 341 ± 2 kJ/mol
reaction energy: 113 ± 2 kJ/mol

reactant: NC(=S)CCS
product: CCS.N=C=S
barrier: 373 ± 2 kJ/mol
reaction energy: 68 ± 2 kJ/mol

* * *

reactant: C/C(N)=C/SN.CC(N)N1CC1
product: C[C@H](N)[C@H](N[C@H](C)N1CC1)SN
barrier: 330 ± 4 kJ/mol
reaction energy: -45 ± 4 kJ/mol

* * *

reactant: N=CNC#CO
product: Oc1[c-][nH+]c[nH]1
barrier: 143 ± 2 kJ/mol
reaction energy: -70 ± 2 kJ/mol

reactant: N=CNC#CO
product: C#N.N=C=CO
barrier: 161 ± 2 kJ/mol
reaction energy: -2 ± 2 kJ/mol

reactant: N=CNC#CO
product: NC1NC1=C=O
barrier: 211 ± 2 kJ/mol
reaction energy: 0 ± 2 kJ/mol

reactant: N=CNC#CO
product: N=C[NH+]=C=C[O-]
barrier: 235 ± 2 kJ/mol
reaction energy: 20 ± 2 kJ/mol